Lowest calculated barriers found (gas phase, no zero-point energy; products apart; from a machine-learned potential)

reaction, barrier, reaction energy (kJ/mol)
C=C(C)C(=[NH2+])C(=O)[O-] -> C=C(C)C(=N)C(=O)O | 19 ± 2 | -51 ± 2
C=C(C)C(=[NH2+])C(=O)[O-] -> C=C1CC1(N)C(=O)O | 163 ± 9 | 47 ± 2
C=C(C)C(=[NH2+])C(=O)[O-] -> C=C=C(N)C(=O)OC | 353 ± 3 | 61 ± 2
C=C=C1OCC(S)C1=S -> C#CC1=C(S)C(S)CO1 | 137 ± 3 | 8 ± 3
C=C=C1OCC(S)C1=S -> C=CC12OCC3[S+]1C32[S-] | 187 ± 9 | -27 ± 3
C=C=C1OCC(S)C1=S -> C=C=C1[OH+]CC(S)=C1[S-] | 288 ± 3 | 218 ± 3
C=C=C1OCC(S)C1=S -> C=C1SC2COC1=C2S | 288 ± 9 | 168 ± 9
C=C=C1OCC(S)C1=S -> C=C=C(OC)C(=S)C=S | 347 ± 3 | 81 ± 3
C#C/C(=C(\O)Cl)C(N)N -> C=C=C(C(=O)Cl)C(N)N | 153 ± 3 | -71 ± 3
CCS/C(O)=C/C(C)OC -> C/C=C/C(=O)SCC.CO | 87 ± 3 | -6 ± 3
CCS/C(O)=C/C(C)OC -> C=C.COC(C)CC(O)=S | 183 ± 3 | 59 ± 3
CCS/C(O)=C/C(C)OC -> CCS.COC(C)C=C=O | 204 ± 3 | 77 ± 3
CCS/C(O)=C/C(C)OC -> C/C=C/C(O)SCC.C=O | 228 ± 3 | 70 ± 3
CCS/C(O)=C/C(C)OC -> C.CCSC(=O)/C=C/OC | 248 ± 3 | -8 ± 3